Calculated reactions (gas phase, electronic energies; closed-shell steps only)

reaction, barrier (kcal/mol)
COC[O+](C)CC(F)(F)F>>C=[O+]C.COCC(F)(F)F,51.9 ± 0.7
COC[O+](C)CC(F)(F)F>>C=O.C[O+](C)CC(F)(F)F,56.8 ± 0.7
COC[O+](C)CC(F)(F)F>>C.C=[O+]C.O=CC(F)(F)F,68.2 ± 0.7
COC[O+](C)CC(F)(F)F>>C=[O+]COC.CC(F)(F)F,79.4 ± 0.7
COC[O+](C)CC(F)(F)F>>CO.C[O+]1CC1C(F)(F)F,100.0 ± 0.7
CN1CCC=C(CN)N1C>>C=NCCC/C(CN)=N/C,46.3 ± 0.7
CN1CCC=C(CN)N1C>>C=N/C(=C\CCNC)CN,67.7 ± 0.7
CN1CCC=C(CN)N1C>>C=C/C=C(/CN)N(C)NC,74.9 ± 0.7
CC(C)=C(Cl)C(C)C>>CC(C)=C=C(C)C.Cl,63.5 ± 0.6
CC(C)=C(Cl)C(C)C>>C.C=C(C)/C(Cl)=C/C,80.2 ± 2.1
CC(C)=C(Cl)C(C)C>>C/C(Cl)=C(\C)C(C)C,83.5 ± 0.6
N[C@H]1C[C@]12CCOO2>>N=CCC(=O)CCO,16.0 ± 0.6
N[C@H]1C[C@]12CCOO2>>N[C@@H]1OCC[C@@]12CO2,40.3 ± 2.1